Calculated reactions (electronic energies, gas phase; closed-shell steps only; ±0.018 eV)

N#CC(=[S:1])[CH2:2]F → N#C/C([SH:1])=[CH:2]\F ([1,3] hydrogen shift): broken C2–H3; formed S1–H3; activation energy 2.47 eV

N#CC(=[S:1])[CH2:2][F:3] → N#CC([S:1][F:3])=[CH2:2] ([1,3] shift of a group): broken C2–F3; formed S1–F3; activation energy 2.76 eV

N#C[C:1](=[S:2])[CH2:3][F:4] → N#C[C:1]1([F:4])[S:2][CH2:3]1 (rearrangement): broken C3–F4; formed C1–F4, S2–C3; activation energy 2.92 eV